Calculated reaction path (gas phase, electronic energies; ±3 kJ/mol)

CCOC(F)C(C)(C)ON → C=C.CC(C)(ON)C(O)F (loss of ethylene)

Start (Å)
C 2.01 -0.22 -2.68
C 1.50 0.77 -1.67
O 0.75 0.06 -0.69
C 0.12 0.87 0.22
F 1.07 1.47 1.03
C -0.86 0.07 1.08
C -1.45 0.99 2.14
C -1.95 -0.52 0.20
O -0.16 -0.92 1.83
N 0.15 -2.08 1.04
H 1.18 -0.73 -3.15
H 2.58 0.30 -3.45
H 2.65 -0.95 -2.21
H 2.33 1.30 -1.18
H 0.85 1.52 -2.14
H -0.40 1.70 -0.29
H -2.18 0.43 2.72
H -1.94 1.84 1.67
H -0.66 1.35 2.80
H -2.51 0.29 -0.27
H -1.54 -1.16 -0.57
H -2.63 -1.10 0.81
H 0.27 -2.78 1.76
H 1.08 -1.89 0.66

Saddle point (Å), 295 kJ/mol above the start
C 1.72 -0.27 -2.65
C 1.29 1.06 -2.56
O 0.04 0.53 -1.08
C -0.07 0.98 0.19
F 1.20 1.29 0.70
C -0.75 -0.01 1.17
C -1.27 0.77 2.36
C -1.85 -0.77 0.47
O 0.20 -0.90 1.76
N 0.90 -1.65 0.77
H 1.33 -0.88 -3.45
H 2.71 -0.51 -2.29
H 0.89 -0.36 -1.62
H 1.85 1.79 -1.99
H 0.49 1.44 -3.18
H -0.62 1.93 0.20
H -1.67 0.08 3.10
H -2.07 1.45 2.05
H -0.47 1.35 2.82
H -2.55 -0.09 -0.02
H -1.43 -1.43 -0.29
H -2.40 -1.37 1.20
H 0.96 -2.58 1.19
H 1.84 -1.27 0.80

Product (Å), 44 kJ/mol from the start
C 3.70 -0.52 -1.35
C 3.12 0.63 -1.01
O -0.67 0.79 -1.60
C -0.89 1.22 -0.31
F 0.25 1.83 0.18
C -1.29 0.11 0.67
C -1.63 0.72 2.02
C -2.46 -0.69 0.12
O -0.18 -0.75 0.97
N 0.36 -1.34 -0.22
H 3.29 -1.15 -2.12
H 4.61 -0.86 -0.87
H -0.25 -0.08 -1.52
H 3.55 1.27 -0.24
H 2.21 0.97 -1.47
H -1.66 1.99 -0.34
H -1.86 -0.07 2.73
H -2.50 1.36 1.93
H -0.79 1.30 2.40
H -3.29 -0.02 -0.14
H -2.17 -1.22 -0.79
H -2.80 -1.40 0.86
H 0.25 -2.34 -0.08
H 1.35 -1.13 -0.16

Changing bonds at start, saddle and product (Å; atoms numbered as listed): C1–H13 1.09, 1.33, 3.98; C2–O3 1.43, 2.01, 3.84; O3–H13 2.64, 1.34, 0.97